Lowest calculated barriers found (gas phase, electronic energies; relative to separate molecules; products apart, ions in contact; closed-shell steps only; from a machine-learned potential)

**COC(C)(CN)/C(S)=C/Br**
- C/C(CN)=C(\S)CBr.C=O: reaction energy 10.5 ± 0.7 kcal/mol; Ea = 53.8 ± 0.7 kcal/mol  (loss of formaldehyde)
- CO[C@]1(C)[C@@H](N)[C@]1(S)CBr: reaction energy 6.5 ± 0.7 kcal/mol; Ea = 65.4 ± 0.8 kcal/mol
- C=C(CN)/C(S)=C/Br.CO: reaction energy 17.2 ± 0.7 kcal/mol; Ea = 69.8 ± 0.7 kcal/mol  (loss of methanol)
- C[C@H](Br)C(=[SH+])[C@@](C)([O-])CN: reaction energy 41.2 ± 0.7 kcal/mol; Ea = 78.7 ± 0.7 kcal/mol  ([1,4] shift of a group)
- C=N.COC(C)/C(S)=C/Br: reaction energy 21.6 ± 0.7 kcal/mol; Ea = 100.6 ± 0.7 kcal/mol

* * *

**CN/C=C(\O)C(C)(N)Br**
- CN/C=C(\O)C(C)=[NH2+].[Br-]: reaction energy -4.1 ± 0.7 kcal/mol; Ea = 12.8 ± 0.6 kcal/mol  (dissociation)

* * *

**O=C=C[C@H]1NO[C@H]2N[C@@H]12**
- O=C=CC1CN=CON1: reaction energy -19.0 ± 0.6 kcal/mol; Ea = 60.9 ± 0.6 kcal/mol
- O=C=CC1[CH-][NH+]=CON1: reaction energy 23.2 ± 0.6 kcal/mol; Ea = 65.1 ± 2.1 kcal/mol  (ring opening)
- O=C=C[C@@H](N[O-])[C@H]1C=[NH+]1: reaction energy 65.1 ± 2.1 kcal/mol; Ea = 67.7 ± 2.1 kcal/mol  (ring opening)
- O=C1C[C@H]2NO[C@@H]3[C@H]2N13: reaction energy -19.4 ± 0.6 kcal/mol; Ea = 69.0 ± 0.7 kcal/mol
- OC1=C[C@@H]2[C@@H]3N[C@@H]3ON12: reaction energy 16.5 ± 0.6 kcal/mol; Ea = 71.4 ± 0.7 kcal/mol
- O=C/C=C/NOC1C=N1: reaction energy 19.3 ± 0.6 kcal/mol; Ea = 80.9 ± 0.7 kcal/mol

* * *

**NS/C(N)=C\O.O=C1CNC1Cl**
- NS/C(=C\O)N[C@]1([O-])C[NH2+][C@H]1Cl: reaction energy 19.5 ± 0.8 kcal/mol; Ea = 35.6 ± 0.8 kcal/mol  (addition)
- NS[C@H](N)[C@H](O)OC1=CN[C@H]1Cl: reaction energy -4.2 ± 0.8 kcal/mol; Ea = 43.7 ± 0.8 kcal/mol  (addition)
- CNC(Cl)C(=O)NS/C(N)=C\O: reaction energy -38.3 ± 0.8 kcal/mol; Ea = 53.7 ± 0.9 kcal/mol

* * *

**C=C/C(=C\N)SC**
- C/C=C(\C=N)SC: reaction energy -0.2 ± 0.5 kcal/mol; Ea = 31.9 ± 0.5 kcal/mol  ([1,5] hydrogen shift)
- C=C[C-](CN)[S+]=C: reaction energy 37.2 ± 0.5 kcal/mol; Ea = 82.8 ± 2.1 kcal/mol  ([1,4] hydrogen shift)

* * *

**C=C(CS)C/C(C)=N/N**
- C=C1CSC(C)(NN)C1: reaction energy -6.6 ± 0.6 kcal/mol; Ea = 35.5 ± 0.6 kcal/mol
- C/C(CC1(C)CS1)=N\N: reaction energy -4.6 ± 0.6 kcal/mol; Ea = 54.4 ± 0.6 kcal/mol
- C=C1CC(CS)CN1N: reaction energy -2.4 ± 0.6 kcal/mol; Ea = 72.4 ± 2.1 kcal/mol
- C.C=C(CS)CC#[N+][NH-]: reaction energy 45.4 ± 0.6 kcal/mol; Ea = 86.2 ± 0.6 kcal/mol  (loss of methane)
- C.C=C1CS/C(=N\N)C1: reaction energy 1.0 ± 0.6 kcal/mol; Ea = 88.7 ± 0.6 kcal/mol  (loss of methane)

* * *

**COC=C=C(F)N=O**
- COC#C/C(F)=N\O: reaction energy -13.9 ± 0.6 kcal/mol; Ea = 21.1 ± 0.6 kcal/mol  ([1,5] hydrogen shift)
- CO/C=C1\ON=C1F: reaction energy -20.1 ± 0.6 kcal/mol; Ea = 30.0 ± 0.6 kcal/mol  (ring closure (ring of 4))
- C#CC(F)N=O.C=O: reaction energy 12.7 ± 0.6 kcal/mol; Ea = 54.0 ± 0.6 kcal/mol  (loss of formaldehyde)
- C/C(C=O)=C(\F)N=O: reaction energy -42.3 ± 0.6 kcal/mol; Ea = 58.0 ± 2.1 kcal/mol  ([1,3] shift of a group)

* * *

**CC(=C=C=O)C(C)S**
- CC#CC=O.CC=S: reaction energy 26.6 ± 0.6 kcal/mol; Ea = 48.9 ± 0.6 kcal/mol
- CC1=C=C(O)SC1C: reaction energy 12.4 ± 0.6 kcal/mol; Ea = 60.9 ± 0.6 kcal/mol
- C=CS.CC#CC=O: reaction energy 29.3 ± 0.6 kcal/mol; Ea = 61.1 ± 0.6 kcal/mol
- CC1=CC(=O)SC1C: reaction energy -47.2 ± 0.6 kcal/mol; Ea = 62.0 ± 0.6 kcal/mol

* * *

**C[C@H](N)N1OC[C@@H]1C=O**
- C=O.CC(N)/N=C/C=O: reaction energy -24.5 ± 0.6 kcal/mol; Ea = 37.3 ± 2.1 kcal/mol  (retro-[2+2] cycloaddition)

* * *

**C#CC(=N)Cl.OC1=COCP1**
- C#C[C@](N)(Cl)[C@H]1OCPC1=O: reaction energy -30.4 ± 0.8 kcal/mol; Ea = 14.5 ± 0.8 kcal/mol  (addition)
- N=C(Cl)/C=C/C1OCPC1=O: reaction energy -52.3 ± 0.8 kcal/mol; Ea = 19.6 ± 0.8 kcal/mol  (addition)
- C=C(C(=N)Cl)C1OCP=C1O: reaction energy -47.9 ± 0.8 kcal/mol; Ea = 19.6 ± 0.8 kcal/mol  (addition)
- C=C(C(=N)Cl)C1OCPC1=O: reaction energy -55.4 ± 0.8 kcal/mol; Ea = 20.1 ± 0.8 kcal/mol  (addition)
- N=C(Cl)/C=C/OC1=COCP1: reaction energy -37.8 ± 0.8 kcal/mol; Ea = 48.1 ± 0.8 kcal/mol  (addition)

* * *

**CC(C)/C(=C\N)CNO**
- CC(C)C(C=[NH2+])CN[O-]: reaction energy 43.7 ± 2.1 kcal/mol; Ea = 57.4 ± 0.7 kcal/mol  ([1,4] hydrogen shift)
- CC(C)/C(C=N)=C\N.O: reaction energy -28.4 ± 0.6 kcal/mol; Ea = 60.5 ± 0.6 kcal/mol  (loss of water)
- CC(C)[C@H]1CN(O)[C@@H]1N: reaction energy 2.9 ± 0.7 kcal/mol; Ea = 65.0 ± 0.6 kcal/mol
- C.C/C=C(\C=N)CNO: reaction energy 15.8 ± 0.6 kcal/mol; Ea = 74.2 ± 0.6 kcal/mol  (loss of methane)

* * *

**BCCC(O)=C(C)C**
- BCCC(=O)C(C)C: reaction energy -10.6 ± 0.6 kcal/mol; Ea = 61.5 ± 0.6 kcal/mol  ([1,3] hydrogen shift)
- CC(C)=C=CC[BH2-][OH2+]: reaction energy 9.4 ± 0.6 kcal/mol; Ea = 82.3 ± 0.6 kcal/mol
- BCC.CC(C)=C=O: reaction energy 18.4 ± 0.6 kcal/mol; Ea = 90.4 ± 0.6 kcal/mol